[R]C(=O)CC=O ([1,3] hydrogen shift): computed barriers against R (electronic energies, gas phase; closed-shell steps only; lowest routes found)

R = aminomethyl: NCC(=O)CC=O → NC/C(O)=C/C=O

| R | barrier (kcal/mol) | reaction energy (kcal/mol) |
|---|---|---|
| 4-methoxyphenyl | 55.3 ± 0.5 | -4.0 ± 0.5 |
| phenyl | 56.2 ± 0.5 | -4.5 ± 0.5 |
| dimethylphosphino | 56.2 ± 0.6 | -3.6 ± 0.6 |
| 4-fluorophenyl | 56.5 ± 0.8 | -4.8 ± 0.8 |
| tert-butyl | 57.2 ± 0.4 | -4.9 ± 0.4 |
| 2-thienyl | 57.3 ± 0.7 | -3.6 ± 0.7 |
| isopropenyl | 57.3 ± 0.4 | -4.9 ± 0.3 |
| 4-cyanophenyl | 57.5 ± 0.9 | -4.9 ± 0.9 |
| isopropyl | 58.0 ± 0.3 | -4.8 ± 0.3 |
| ethyl | 58.1 ± 0.3 | -4.7 ± 0.3 |
| propynyl | 58.6 ± 0.3 | -5.5 ± 0.3 |
| ethynyl | 58.6 ± 0.3 | -6.0 ± 0.3 |
| allyl | 58.8 ± 0.3 | -5.1 ± 0.3 |
| aminomethyl | 58.9 ± 0.5 | -4.0 ± 0.5 |
| methylthio | 60.0 ± 0.5 | 2.7 ± 0.5 |
| H | 60.3 ± 0.3 | 0.0 ± 0.2 |
| mercapto | 60.6 ± 0.4 | 1.0 ± 0.4 |
| fluoromethyl | 60.6 ± 0.5 | -5.5 ± 0.5 |
| hydroxymethyl | 60.8 ± 0.3 | -2.1 ± 0.3 |
| oxiranyl | 60.9 ± 0.3 | -4.9 ± 0.3 |
| cyano | 61.9 ± 0.5 | -6.6 ± 0.5 |
| trifluoromethyl | 63.3 ± 0.6 | -6.0 ± 0.6 |
| acetyl | 63.3 ± 0.3 | -4.7 ± 0.3 |
| formyl | 63.5 ± 0.3 | -5.6 ± 0.3 |
| carbamoyl | 65.0 ± 0.6 | -4.4 ± 0.6 |
| acetoxy | 65.2 ± 0.4 | 3.4 ± 0.4 |
| chloro | 66.6 ± 0.4 | 3.0 ± 0.4 |
| trifluoromethoxy | 67.1 ± 0.7 | 5.1 ± 0.7 |
| bromo | 67.2 ± 0.4 | 3.8 ± 0.4 |
| fluoro | 69.7 ± 0.4 | 5.0 ± 0.4 |